Addition, calculated (gas phase, no zero-point energy; relative to separate molecules; closed-shell steps only)

(barrier; kcal/mol)
O[C@@]12C=C[C@@H]1C2.SC1=C(OCl)C1 | O[C@]12C[C@H]1C[C@@H]2[C@@]1(OCl)CC1=S | 13.7 ± 0.8
CC1C=C(F)C1.O=CCC#CO | C[C@H]1C[C@](F)(C(=C=O)CC=O)C1 | 15.7 ± 0.8
C=NC1C=C1.O/C=C1\CN1 | C=N[C@@H]1C[C@H]1[C@H](O)C1=NC1 | 16.1 ± 0.7
C/C=C(\O)P.CNSC#N | CNSC(=N)C(C)C(=O)P | 17.7 ± 0.7
C=COCON.PC(Cl)=C=CCl | CC(OCON)/C(=C\Cl)C(=P)Cl | 21.5 ± 0.8
FC1=CON1.NC#CO | N/C(=C\O)C1ON=C1F | 21.6 ± 0.7
C/C=C/CF.C=C(S)CO | CCC(CF)CC(=S)CO | 24.4 ± 0.7
C#C/C(O)=C\N.C=COC=O | C#CC(=O)[C@@H](N)[C@H](C)OC=O | 24.6 ± 0.8
CC(S)O[SiH3].O=NC1=COC1 | C[C@@H](S)O[SiH2][C@H]1OC/C1=N/O | 25.8 ± 0.8
C/C=C(\S)CS.CC#COOC | C/C=C(\OOC)C(C)C(=S)CS | 26.0 ± 0.9
C=CC(Br)N=C.C=C[C@@H]1C[C@@H]1Br | C=N/C(Br)=C\C[C@H](C)[C@@H]1C[C@@H]1Br | 33.8 ± 0.8
C=CC1CC1=N.C=CC[SiH2]C | C[SiH2]/C=C\CCCC1CC1=N | 34.2 ± 0.8
C=C1C=CNC1.O=C(F)C1=COO1 | C=C1CN=C[C@@H]1[C@](O)(F)C1=COO1 | 34.9 ± 0.9
C#CC#CC.N#CC=C=CN | C#CC(=C=C)C(=N)C=C=CN | 40.0 ± 0.8
C=C(Cl)C(=O)O.OC/C=C/CF | C=C(Cl)C(O)(O)C(/C=C\O)CF | 40.9 ± 0.8
C#C/C(O)=C\N.C=COC=O | C#C/C(=C\N)OC(C)OC=O | 45.1 ± 0.8
C=C(C)C(=C)C.OC(O)SCBr | C=C(C)C(C)(C)OC(O)SCBr | 45.4 ± 0.8
CC1=CC1C=S.O=c1ccso1 | CC1=C(C=S)[C@@H]1[C@@]1(O)C=CSO1 | 47.5 ± 0.8
CC(=S)C1CO1.N=CCC(N)=O | C[C@@H](SOC(=N)CC=N)[C@H]1CO1 | 49.1 ± 0.8
NCCP.O=c1ccnno1 | O=C1C=CNN(NCCP)O1 | 51.4 ± 0.8
C=CC(F)F.FC([SiH3])S | FC(F)CCSC(F)[SiH3] | 54.5 ± 2.1
C=C(N)C(=C)Cl.CC(F)C=O | C=C(N)[C@@](C)(Cl)C(=O)[C@H](C)F | 57.4 ± 0.8
C=C(C)C1=NC1.FCOC[SiH3] | C/C(CC(F)OC[SiH3])=C1\CN1 | 63.5 ± 0.8
CC1=CC1SN.Nc1occc1F | C[C@@H]1[C@@H](Nc2occc2F)[C@@H]1SN | 66.3 ± 0.9
C1CONSC1.SN1CC=CC1 | SN1CC[C@@H]([C@@H]2CCONS2)C1 | 89.6 ± 0.9